Calculated reactions, lowest barriers found (gas phase, electronic energies; products apart; closed-shell steps only; from a machine-learned potential)

reactant: C=C=C1C=CCCCC1
product: C=CC1=CC=CCCC1
barrier: 67.1 ± 0.4 kcal/mol
reaction energy: -15.8 ± 0.4 kcal/mol

reactant: C=C=C1C=CCCCC1
product: C=C1C=CCCCC1=C
barrier: 86.2 ± 2.1 kcal/mol
reaction energy: -13.2 ± 0.4 kcal/mol

reactant: CC/C=C/BCN
product: CCC1C=[BH-]C[NH2+]1
barrier: 29.9 ± 0.5 kcal/mol
reaction energy: 14.3 ± 0.5 kcal/mol

reactant: CC/C=C/BCN
product: C=[NH+][BH2-]/C=C/CC
barrier: 46.2 ± 0.5 kcal/mol
reaction energy: 4.2 ± 0.5 kcal/mol

reactant: CBCN(C)C#CCOC=O
product: C=[N+]1C=C(COC=O)[BH-](C)C1
barrier: 79.3 ± 0.8 kcal/mol
reaction energy: -26.1 ± 0.8 kcal/mol

reactant: C=CC(=C)C(S)(Br)Br
product: Br.C=CC(=C)C(=S)Br
barrier: 32.9 ± 0.6 kcal/mol
reaction energy: 6.8 ± 0.6 kcal/mol

reactant: C=CC(=C)C(S)(Br)Br
product: SC(Br)(Br)C1=CCC1
barrier: 41.6 ± 0.6 kcal/mol
reaction energy: 4.1 ± 0.6 kcal/mol

reactant: C=CC(=C)C(S)(Br)Br
product: C=CC1(C)SC1(Br)Br
barrier: 45.2 ± 2.1 kcal/mol
reaction energy: -5.5 ± 0.6 kcal/mol

reactant: C=CC(=C)C(S)(Br)Br
product: C=C=CC.S=C(Br)Br
barrier: 55.1 ± 0.6 kcal/mol
reaction energy: 28.5 ± 0.6 kcal/mol